Lowest calculated barriers found (electronic energies, gas phase; reactants and products apart; closed-shell steps only)

From C=C(O)NO[C@@H](C)[C@@H](C)N

| product | barrier (kcal/mol) | reaction energy (kcal/mol) |
|---|---|---|
| CC(=N)O.CC(=O)C(C)N | 29.9 ± 0.8 | -44.1 ± 0.7 |
| C/C(O)=N/O[C@@H](C)[C@@H](C)N | 56.6 ± 0.7 | -19.9 ± 0.7 |
| C=C(O)NO.C=CC(C)N | 72.6 ± 0.7 | 23.6 ± 0.7 |
| C=C=O.C[C@H](ON)[C@@H](C)N | 80.8 ± 0.7 | 19.8 ± 0.7 |

---

From CC1(ON)C=NO1

| product | barrier (kcal/mol) | reaction energy (kcal/mol) |
|---|---|---|
| C/C(=C\N=O)ON | 26.4 ± 0.6 | -2.2 ± 0.5 |
| C#N.CC(=O)ON | 41.3 ± 2.2 | -55.5 ± 0.5 |
| CC1=CN(NO)O1 | 85.6 ± 0.5 | 18.4 ± 0.5 |

---

From COCC(O)(CN)C(C)(C)N

| product | barrier (kcal/mol) | reaction energy (kcal/mol) |
|---|---|---|
| CO/C=C(\CN)C(C)(C)N.O | 75.9 ± 0.8 | 15.5 ± 0.8 |
| CC(C)N.COCC(=O)CN | 91.5 ± 0.8 | 15.6 ± 0.8 |

---

From CC=C=CCS.O=[S+]/N=C1/NC(Cl)ON1[O-]

| product | barrier (kcal/mol) | reaction energy (kcal/mol) |
|---|---|---|
| C/C=C1/OS/N=C2/N[C@@H](Cl)ON2O[C@@H]1CS | 22.6 ± 1.1 | -32.0 ± 1.2 |

---

From C/C=C(\O)OC(C)=N

| product | barrier (kcal/mol) | reaction energy (kcal/mol) |
|---|---|---|
| CC(N)=O.CC=C=O | 10.6 ± 0.6 | 1.7 ± 0.6 |
| C=C=N.CCC(=O)O | 59.3 ± 0.6 | 9.8 ± 0.6 |
| C=C=N.CC=C(O)O | 70.9 ± 0.6 | 36.5 ± 0.6 |

---

From C=N/C=N/CC(O)CS

| product | barrier (kcal/mol) | reaction energy (kcal/mol) |
|---|---|---|
| OC(CS)CN1C=NC1 | 39.9 ± 0.6 | 13.3 ± 0.6 |
| C=N[C@@H]1NC[C@H](CS)O1 | 45.9 ± 0.7 | -5.1 ± 0.6 |
| C=NCN=C.O=CCS | 58.6 ± 0.6 | 25.2 ± 0.6 |
| C=NCN=C.O/C=C\S | 67.8 ± 0.6 | 29.1 ± 0.6 |
| C/N=C\N1CC1(O)CS | 74.8 ± 0.6 | 12.2 ± 0.6 |
| C=N/C=N/CC(=C)O.S | 77.1 ± 2.1 | 17.8 ± 0.6 |
| C=N/C=N/CCO.C=S | 85.8 ± 0.7 | 30.8 ± 0.6 |
| C/N=C/N=C/C(O)CS | 88.0 ± 0.7 | -1.7 ± 0.6 |
| C=N/C=N/CC=O.CS | 93.6 ± 0.6 | 19.2 ± 0.6 |

---

From C#C[C@@H](Br)[C@H](C)CC

| product | barrier (kcal/mol) | reaction energy (kcal/mol) |
|---|---|---|
| CCC(C)C=C=CBr | 50.8 ± 2.1 | -0.3 ± 0.6 |
| Br.C#C/C=C(/C)CC | 51.8 ± 0.6 | 13.6 ± 0.6 |
| CC[C@@H](C)[C@H]1C=C1Br | 63.2 ± 2.1 | 20.4 ± 0.6 |
| C=C=CBr.C=CCC | 63.7 ± 0.6 | 27.2 ± 0.6 |
| C#C[C@H](C)[C@@H](Br)CC | 68.6 ± 0.6 | -2.7 ± 0.6 |
| CC[C@H]1CC[C-]2[Br+][C@H]21 | 77.0 ± 0.6 | 34.9 ± 0.6 |
| C[C@@H]1CCC[C-]2[Br+][C@H]21 | 78.8 ± 0.6 | 37.6 ± 0.6 |

---

From C=C1CN=C1C#CC

| product | barrier (kcal/mol) | reaction energy (kcal/mol) |
|---|---|---|
| C=C=C(C#CC)N=C | 41.5 ± 0.6 | 11.0 ± 0.6 |
| C=C=C=C1NCC1=C | 62.4 ± 0.6 | 12.7 ± 0.6 |
| C#CCN=C=C=CC | 62.9 ± 0.6 | 21.5 ± 0.6 |
| C=C=C=C=NCC=C | 84.3 ± 0.6 | 13.8 ± 0.6 |
| C=C1C=NC1=C=CC | 87.9 ± 0.6 | 6.1 ± 0.6 |
| CC#CC1=NC=C1C | 89.7 ± 0.7 | 27.9 ± 0.6 |